Easiest reactions found, calculated (gas phase, electronic energies; reactants and products apart; ±0.7 kcal/mol)

reaction, barrier, reaction energy (kcal/mol)
CBC.COC(=O)CCBr>>COC(CCBr)OB(C)C  7.4  -36.3
CBC.COC(=O)CCBr>>COB(C)C.O=CCCBr  13.9  -23.6
CBC.COC(=O)CCBr>>C.CB(C)OC(=O)CCBr  55.0  -49.2
CBC.COC(=O)CCBr>>CBCC(=O)CCBr.CO  70.6  +12.3
CBC.O=CCCBr>>CB(C)OCCCBr  4.3  -57.4
CBC.O=CCCBr>>CB(C)C(C=O)CBr.[H][H]  30.6  +0.6
CBC.O=CCCBr>>C.CBC(C=O)CBr  33.2  -3.0
CBC.O=CCCBr>>C.CBC(=O)CCBr  34.0  -3.5
C#CCCCBr.CCO>>CCO/C=C/CCCBr  51.2  -30.8
C#CCCCBr.CCO>>C=C(CCCBr)OCC  51.7  -34.3
CC(=O)OC(C)Br.CCO>>CC(O)Br.CCOC(C)=O  36.1  -4.3
CC(=O)OC(C)Br.CCO>>CCO[C@](C)(O)O[C@H](C)Br  39.2  -1.6